Computed activation energies (gas phase, no zero-point energy; relative to separate molecules; ±0.8 kcal/mol)

C1OC(=[CH2:1])[CH2:2]P1.N=N/[C:3](Cl)=[CH:4]\N → N=N[C:3](Cl)([CH2:1]C1=[CH:2]PCO1)[CH2:4]N (addition): broken C2–H5; formed C1–C3, H5–C4; barrier 36 kcal/mol